Loss of formaldehyde: 6 computed examples (electronic energies, gas phase; closed-shell steps only; ±0.7 kcal/mol)

(barrier; kcal/mol)
- COC(C)F → C=O.CCF: 95
- C=NC(CS)OC → C/N=C/CS.C=O: 45
- C=C([C@H]([SiH3])CC)[C@](C)(O)OC → C=O.CCC([SiH3])/C(C)=C(/C)O: 48
- CC(C)(C)/C=N/OC(=O)CCO → C=C(O)O/N=C/C(C)(C)C.C=O: 50
- C=CCC(=O)O/N=C/COC → C=CCC(=O)ONC=C.C=O: 56
- CC(C)(C)C(F)CCO → C=O.CC(F)C(C)(C)C: 97